Computed reactions, easiest found (gas phase, electronic energies; products apart)

**CCC1C=CO1**

| product | reaction energy (eV) | barrier (eV) | kind |
|---|---|---|---|
| CC/C=C/C=O | -1.15 ± 0.01 | 1.09 ± 0.01 | ring opening |
| C1=COC1.C=C | 1.33 ± 0.01 | 2.86 ± 0.01 | loss of ethylene |

**CCC1=C(C(=O)NC)C1**

| product | reaction energy (eV) | barrier (eV) | kind |
|---|---|---|---|
| C/C=C1\C\C1=C(\O)NC | 0.81 ± 0.03 | 1.94 ± 0.03 | [1,5] hydrogen shift |
| CCC1=C(/C(O)=N\C)C1 | 0.59 ± 0.03 | 2.15 ± 0.03 | [1,3] hydrogen shift |
| CCC1=CC/1=C(\O)NC | 1.66 ± 0.03 | 2.83 ± 0.03 | [1,5] hydrogen shift |
| CCC1=CC1.CN=C=O | 0.96 ± 0.03 | 3.11 ± 0.03 |  |